Loss of ethylene, calculated barrier and reaction energy (gas phase, electronic energies; products apart; closed-shell steps only)

(barrier, reaction energy; kcal/mol)
- CCC1(S)C(=O)NC=C1F → C=C.O=C1NCC(F)=C1S: 54.5 ± 0.7, 19.7 ± 0.7
- CC[C@@](S)(C#CF)[C@@H](O)CO → C=C.OCC(O)C(S)=C=CF: 54.8 ± 2.1, 11.4 ± 0.8
- CCC(C)(CC)/C(=N/C)SC → C=C.CC/C(C)=C(\NC)SC: 58.5 ± 0.8, 30.8 ± 0.8
- C#C[C@@H](CC)[C@@H](C)CC → C=C.C=C=CC(C)CC: 58.8 ± 0.4, 25.6 ± 0.4
- C=C(NCC)C(CC)OC → C=C.CCC(OC)C(C)=N: 59.9 ± 0.7, 19.2 ± 0.7
- CCN(P)C(=S)NO → C=C.ON/C(S)=N\P: 60.0 ± 0.6, 37.0 ± 0.6
- CCCC1=C(C)NCO1 → C=C.C=C1OCNC1C: 61.3 ± 0.6, 26.5 ± 0.6
- CCN([SiH3])/C=N/C → C=C.CN/C=N\[SiH3]: 62.9 ± 0.5, 25.7 ± 0.5
- C/C=C(/F)C(S)(Br)CC → C=C.CC/C(F)=C(/S)Br: 63.2 ± 0.6, 24.0 ± 0.6
- CCC1C/C(=N\C)C1=O → C/N=C1\CC=C1O.C=C: 63.9 ± 0.6, 35.3 ± 0.6
- CCO/N=C(/F)C(C)S → C=C.C[C@@H](S)[C@H](F)N=O: 66.2 ± 0.6, 36.5 ± 0.6
- C=C=CN(C=O)CC → C=C.C=C=CNC=O: 88.5 ± 0.6, 24.0 ± 0.6